Lowest calculated barriers found (electronic energies, gas phase; reactants and products apart; machine-learned potential)

reaction, barrier, reaction energy (kcal/mol)
C#C/C(CC)=C(\NS)S[SiH3]>>C#CC(CC)/C(=[NH+]\[S-])S[SiH3],34.5 ± 0.7,4.1 ± 0.7
C#C/C(CC)=C(\NS)S[SiH3]>>CCC(=C=CS)C(=N)S[SiH3],41.1 ± 2.1,-17.2 ± 0.7
C#C/C(CC)=C(\NS)S[SiH3]>>C=C=C(CC)/C(=N/S)S[SiH3],42.5 ± 0.7,-8.2 ± 0.7
C#C/C(CC)=C(\NS)S[SiH3]>>C#C/C(=C\C)C(=S)NS.[SiH4],58.6 ± 0.7,28.8 ± 0.7
N/C=N/NCBr.S=CC1CC1>>NC(NNCBr)SC=C1CC1,27.4 ± 0.8,4.7 ± 0.8
N/C=N/NCBr.S=CC1CC1>>N=CN(NCBr)SCC1CC1,37.5 ± 0.8,-3.4 ± 0.8
N=C[C@@]1([SiH3])O[C@@H]1Br>>[SiH3]N/C=C1/OC1Br,31.3 ± 0.5,1.0 ± 0.5
N=C[C@@]1([SiH3])O[C@@H]1Br>>N=CC([SiH3])(Br)C=O,35.2 ± 0.5,-22.9 ± 0.5
N=C[C@@]1([SiH3])O[C@@H]1Br>>N=CC(C=O)[SiH2]Br,52.9 ± 0.5,-59.3 ± 0.5
N=C[C@@]1([SiH3])O[C@@H]1Br>>N=CC(=[SiH2])C(O)Br,65.2 ± 0.5,-0.1 ± 0.5
CCC(Cl)O/C(C)=C/Br>>C/C=C/O/C(C)=C/Br.Cl,45.7 ± 0.6,20.5 ± 0.6
CCC(Cl)O/C(C)=C/Br>>C/C=C\Cl.CC(=O)CBr,51.4 ± 0.7,7.3 ± 0.6
CCC(Cl)O/C(C)=C/Br>>CC[C@@H](Cl)[C@@H](Br)C(C)=O,71.1 ± 2.1,-19.0 ± 0.6
CCC(Cl)O/C(C)=C/Br>>C/C(=C\Br)OC(C)CCl,77.5 ± 0.6,1.7 ± 0.6
CCC(Cl)O/C(C)=C/Br>>C=C=CBr.CCC(O)Cl,85.1 ± 0.6,32.8 ± 0.6